Easiest reactions found, calculated (gas phase, no zero-point energy; products apart, ions in contact; closed-shell steps only; machine-learned potential)

Reactions of CCC(=O)CCC#N
- C/C=C(/O)CCC#N: Ea = 70 ± 1 kcal/mol   ΔE 12 ± 1 kcal/mol  ([1,3] hydrogen shift)
- CC/C(O)=C/CC#N: Ea = 71 ± 1 kcal/mol   ΔE 12 ± 1 kcal/mol  ([1,3] hydrogen shift)
- C/C=C1/CCC(=N)O1: Ea = 80 ± 1 kcal/mol   ΔE 9 ± 1 kcal/mol
- C/C=C1\CCC(=N)O1: Ea = 80 ± 1 kcal/mol   ΔE 9 ± 1 kcal/mol
- CC.N#CCC=C=O: Ea = 92 ± 1 kcal/mol   ΔE 33 ± 1 kcal/mol  (loss of ethane)
- CC1C(=N)CCC1=O: Ea = 94 ± 1 kcal/mol   ΔE 2 ± 1 kcal/mol
- CCC(=O)C1CC1=N: Ea = 97 ± 2 kcal/mol   ΔE 38 ± 1 kcal/mol

Reactions of NO[C@@]1(C#CCl)C=C[C@@H]1S
- NOC(=C=CCl)/C=C\C=S: Ea = 29 ± 1 kcal/mol   ΔE -20 ± 1 kcal/mol
- N=O.SC1CC=C1C#CCl: Ea = 47 ± 1 kcal/mol   ΔE 21 ± 1 kcal/mol
- NO[C@@]1(C#CCl)C[C@@H]2S[C@@H]21: Ea = 58 ± 1 kcal/mol   ΔE -5 ± 1 kcal/mol

Reactions of C#C[C@@H](C(=S)CF)[C@@](C)(N)Br
- C#CC(C(C)=[NH2+])C(=S)CF.[Br-]: Ea = 20 ± 1 kcal/mol   ΔE 8 ± 1 kcal/mol  (dissociation)
- Br.C#C/C(C(=S)CF)=C(/C)N: Ea = 22 ± 1 kcal/mol   ΔE 4 ± 1 kcal/mol  (loss of hydrogen bromide)
- C=C=CC(=S)CF.CC(=N)Br: Ea = 39 ± 1 kcal/mol   ΔE 11 ± 1 kcal/mol
- C#C[C@@H](/C(S)=C\F)[C@@](C)(N)Br: Ea = 54 ± 1 kcal/mol   ΔE 0 ± 1 kcal/mol  ([1,3] hydrogen shift)